Calculated reaction energies (gas phase, no zero-point energy; products apart; ±0.4 kcal/mol)

ClC1C=NNC1
- Cl.c1cn[nH]c1: ΔE = -11.8 kcal/mol
- C1=CN=NC1.Cl: ΔE = 15.4 kcal/mol
- ClC1CC=NN1: ΔE = -5.2 kcal/mol
- ClC1[C]NNC1: ΔE = 39.6 kcal/mol